Calculated relative energies of isomers, eV (gas phase, electronic energies; best shapes found; from a machine-learned potential, ±0.03 eV)

isomer,energy
CC(F)(CO)CBS,0.00
BSCC(C)(F)CO,0.49
CC(F)(CO)C1[BH2-][SH+]1,1.14

---

isomer,energy
NCNC(=O)NB(O)O,0.00
NC/N=C(\O)NB(O)O,0.52
NCN/C(O)=N\B(O)O,1.16
NC[NH2+]C(=O)N=[B-](O)O,1.63
NC/N=C(\[O-])[NH2+]B(O)O,1.75

---

isomer,energy
CC1(C)CC2(CC2)NC=N1,0.00
C=C/N=C(\C)CC1(N)CC1,1.03
C=C/N=C(/C)CC1(N)CC1,1.12
CC1(CC2(N)CC2)CC=N1,1.25
C[C@]1(C[C@@]2([NH3+])[CH-]C2)CC=N1,4.15

---

isomer,energy
COC(=O)NC(=O)NCC(C)=O,0.00
COC(=O)/N=C(/O)NCC(C)=O,0.66
COC(=O)NC(=O)N/C=C(\C)O,0.96

---

isomer,energy
CCO[C@]12C[C@H](CON1)N2,0.00
CCOC1=NC(CON)C1,0.02
C=C(/N=C/CON)OCC,0.20
CCOC1=CC(CON)N1,0.69

---

isomer,energy
CC/C=N/C(=O)NCC(=O)O,0.00
C=CCNC(=O)NCC(=O)O,0.18
O=C(O)CNC(=O)NC1CC1,0.44
O=C(O)C/N=C(\[O-])[NH2+]C1CC1,1.81
O=C(O)C[NH2+]/C([O-])=N/C1CC1,1.82

---

isomer,energy
CCC(C)N(CC)C(=O)P,0.00
CCC(C)N(CC)C(O)=P,0.65
CCC(C)[NH+](CC)C([O-])=P,0.95

---

isomer,energy
O=C(N[SiH3])N[N+](=O)[O-],0.00
N=[N+]([O-])OC(=O)N[SiH3],0.30
O=C(/N=[N+](\[O-])O)N[SiH3],0.33
O=[N+]([O-])N/C(O)=N\[SiH3],0.55

---

isomer,energy
N#CCNC(=O)Nc1ccc(Cl)cc1,0.00
N#CC[NH2+]/C([O-])=N/c1ccc(Cl)cc1,1.32
N#CC/N=C(\[O-])[NH2+]c1ccc(Cl)cc1,1.38

---

isomer,energy
CS(=O)Cc1ccc(N)cc1,0.00
C[S+](O)[CH-]c1ccc(N)cc1,1.15
[CH2-][S+](O)Cc1ccc(N)cc1,1.27
CS(=O)/C=C1/C=CC(N)=CC1,1.44
[CH2-][S+]1CC2C=CC(N)=CC2O1,2.25